Lowest calculated barriers found (gas phase, no zero-point energy; reactants and products apart; closed-shell steps only; from a machine-learned potential)

{"reactant": "CC(C)OC1(N)CNOC=N1", "reactions_kcal_mol": [{"product": "C=N.CC(C)O/C(N)=N/C=O", "barrier": 30, "reaction_energy": -30, "error": 1, "type": "retro-[4+2] cycloaddition"}, {"product": "CC(C)=O.NC1=NCONC1", "barrier": 45, "reaction_energy": 6, "error": 1, "type": "loss of acetone"}, {"product": "CC(C)OC(N)(C=N)/N=C\\O", "barrier": 53, "reaction_energy": -28, "error": 1}, {"product": "[C-]#[N+]C(N)(CNO)OC(C)C", "barrier": 75, "reaction_energy": 24, "error": 1}, {"product": "C=NOC/N=C(/N)OC(C)C", "barrier": 86, "reaction_energy": 9, "error": 2}]}

{"reactant": "CC[C@](C)(ON)[C@@H](O)OC", "reactions_kcal_mol": [{"product": "CCC(C)(C=O)ON.CO", "barrier": 49, "reaction_energy": 15, "error": 1, "type": "loss of methanol"}, {"product": "CC[C@](C)([NH2+][O-])[C@@H](O)OC", "barrier": 64, "reaction_energy": 6, "error": 2, "type": "[1,2] shift of a group"}, {"product": "CO[C@H](O)[C@@](C)(O)CCN", "barrier": 81, "reaction_energy": -38, "error": 2}, {"product": "CC[C@@](O)(CN)[C@@H](O)OC", "barrier": 87, "reaction_energy": -38, "error": 2}]}

{"reactant": "C=NOC(C)(F)F", "reactions_kcal_mol": [{"product": "C#N.CC(O)(F)F", "barrier": 55, "reaction_energy": -31, "error": 1, "type": "loss of hydrogen cyanide"}, {"product": "C=NF.CC(=O)F", "barrier": 77, "reaction_energy": 17, "error": 1}, {"product": "C=C(F)F.CN=O", "barrier": 79, "reaction_energy": 46, "error": 1}, {"product": "CC(F)(F)OC=N", "barrier": 79, "reaction_energy": -35, "error": 1}, {"product": "C=C(F)F.C=NO", "barrier": 83, "reaction_energy": 33, "error": 1}]}

{"reactant": "CC1C/C1=C(\\N)OC(=O)N=O", "reactions_kcal_mol": [{"product": "CC1CC1=C=N.O=NC(=O)O", "barrier": 26, "reaction_energy": 21, "error": 1}]}

{"reactant": "C#CN[C@H](Br)[C@](N)(F)C=C", "reactions_kcal_mol": [{"product": "Br.C#C/N=C/C(N)(F)C=C", "barrier": 32, "reaction_energy": 20, "error": 1, "type": "loss of hydrogen bromide"}, {"product": "C=C[C@]1(F)NC[C]N[C@@H]1Br", "barrier": 66, "reaction_energy": 5, "error": 1}]}

{"reactant": "CN/N=C1/CPCC1=O", "reactions_kcal_mol": [{"product": "C/N=N/C1=C(O)CPC1", "barrier": 10, "reaction_energy": 7, "error": 1, "type": "[1,5] hydrogen shift"}, {"product": "C=NNC1=C(O)CPC1", "barrier": 70, "reaction_energy": 12, "error": 1}]}

{"reactant": "N/C=C1\\CC1Br.OCPC(F)F", "reactions_kcal_mol": [{"product": "N[C@H](OCPC(F)F)[C@@H]1C[C@@H]1Br", "barrier": 34, "reaction_energy": -25, "error": 1, "type": "addition"}, {"product": "[NH3+][CH-][C@]1(P(CO)C(F)F)C[C@H]1Br", "barrier": 50, "reaction_energy": 23, "error": 1, "type": "addition"}, {"product": "NC[C@]1(OCPC(F)F)C[C@@H]1Br", "barrier": 59, "reaction_energy": -21, "error": 1, "type": "addition"}]}

{"reactant": "C/C=C(/OC)O[C@H]1O[C@H]1O", "reactions_kcal_mol": [{"product": "C/C=C(/OC)OC(O)C=O", "barrier": 32, "reaction_energy": -17, "error": 1}]}